Retro-[2+2] cycloaddition: 10 computed examples (electronic energies, gas phase; products apart; closed-shell steps only)

(barrier, reaction energy; kJ/mol)
NC1NC(=S)O1>>N=C=S.NC=O  103 ± 2  -34 ± 2
C=CC1(O)OCO1>>C=CC(=O)O.C=O  117 ± 1  -48 ± 1
C[C@@]12OCC[C@]1(C)[C@H](N)O2>>CC1=C(C)OCC1.NC=O  183 ± 3  17 ± 3
C1NNO1>>C=N.N=O  191 ± 1  -5 ± 8
CN1C(S)PC1(C)C>>C/N=C\S.CC(C)=P  258 ± 9  73 ± 2
CC[C@@H]1NC[C@H]1S>>C=N.CC/C=C/S  263 ± 9  65 ± 2
CC[C@@H]1NC[C@H]1S>>C=CS.CCC=N  287 ± 9  48 ± 2
C/C=N/[C@@]1(C)[C@@H](C)CN1C>>C/C=N/C(C)=N/C.C=CC  288 ± 9  62 ± 3
C=CC1(CC)CC=N1>>C#N.C=CC(=C)CC  297 ± 9  -5 ± 2
N=C1BSC1>>B=S.C=C=N  336 ± 8  81 ± 1